Calculated relative energies of isomers, kcal/mol (gas phase, electronic energies; best shapes found; ±2 kcal/mol)

COC1(C)CB(S)C/C1=N\S < C=C(N=S)C(C)(CBS)OC < C=[O+]C(C)(CBS)/C(C)=N\[S-]
0, 45, 64